[R]C1=CC(=O)C=CC1=O with chloride: computed barriers for 7 substituents R (gas phase, no zero-point energy; relative to the pair in contact; closed-shell steps only; lowest routes found)

R = hydroxy: O=C1C=CC(=O)C(O)=C1.[Cl-] → O=C=C(O)/C=C([O-])\C=C/Cl

barrier, eV
COC(=O)C1=CC(=O)C=CC1=O.[Cl-] → COC(=O)C(=C=O)/C=C([O-])\C=C/Cl: 2.73 ± 0.10
CC#CC1=CC(=O)C=CC1=O.[Cl-] → CC#CC(=C=O)/C=C([O-])\C=C/Cl: 2.97 ± 0.10
N#Cc1ccc(C2=CC(=O)C=CC2=O)cc1.[Cl-] → N#Cc1ccc(C(=C=O)/C=C([O-])\C=C/Cl)cc1: 3.05 ± 0.10
O=C1C=CC(=O)C(c2ccco2)=C1.[Cl-] → O=C=C(/C=C([O-])\C=C/Cl)c1ccco1: 3.17 ± 0.10
O=C1C=CC(=O)C(C(F)F)=C1.[Cl-] → O=C=C(/C=C([O-])\C=C/Cl)C(F)F: 3.20 ± 0.10
CSC1=CC(=O)C=CC1=O.[Cl-] → CSC(=C=O)/C=C([O-])\C=C/Cl: 3.24 ± 0.04
O=C1C=CC(=O)C(O)=C1.[Cl-] → O=C=C(O)/C=C([O-])\C=C/Cl: 3.40 ± 0.03